Calculated relative energies of isomers, kcal/mol (electronic energies, gas phase; best shapes found)

isomer,energy
C=C=C(C)C(=O)OCN,0.0
C=C=C(CN)C(=O)OC,6.2 ± 0.6
C=C=C=C(OC)OCN,47.0 ± 0.6

isomer,energy
COC(=O)CCNC(=O)Br,0.0
COC(=O)CC/N=C(\O)Br,20.2 ± 0.7
COC1(O)CCN=C(Br)O1,30.3 ± 0.7

isomer,energy
C=C(C)CPSC,0.0
CSCP=C(C)C,10.3 ± 0.5
C=C(C)PCSC,12.5 ± 0.5
C=C(C)[PH]1(C)CS1,25.6 ± 0.5

isomer,energy
C=NSC(C)C(C)=N,0.0
C=NSC(C)C(=C)N,2.9 ± 0.6
C/C=C(/C)NCN=S,22.0 ± 2.1

isomer,energy
CC(=O)PCOC(F)(F)F,0.0
CC1(COC(F)(F)F)OP1,5.8 ± 0.7
CC1OP1COC(F)(F)F,6.6 ± 0.7
C/C(O)=P\COC(F)(F)F,8.1 ± 0.7
C=C(O)PCOC(F)(F)F,11.9 ± 0.7
C=[PH](OC(F)(F)F)C(C)=O,12.7 ± 0.7

isomer,energy
O=C1C(O)=C(Br)CNC1S,0.0
O=C1SCNCC(Br)=C1O,3.7 ± 0.7
OC1=C(Br)CNC(O)C1=S,4.3 ± 0.7
OC1=C(Br)CN=CC1(O)S,8.9 ± 0.7
OC1=C(Br)CN[C@@H]2S[C@]12O,10.7 ± 0.7
OC1=C(O)[C@@]2(Br)CN[C@@H]1S2,17.2 ± 0.7
C=N[C@@H]1S[C@]1(O)/C(O)=C/Br,29.1 ± 0.7
OC1=C(O)C2(Br)CN2CS1,30.1 ± 0.7